Loss of water: 21 computed examples (electronic energies, gas phase; products apart, ions in contact; closed-shell steps only; from a machine-learned potential)

reaction energy, barrier in kcal/mol
CCC(O)(O)C1CO1>>C/C=C(/O)C1CO1.O  19.3 ± 0.3  76.2 ± 0.3
C=C=C(CCO)C(C)N>>C=C=C(C=C)C(C)N.O  9.2 ± 0.6  65.2 ± 0.6
N=C(N)CCC(=O)O>>N=C(N)CC=C=O.O  40.1 ± 0.6  81.7 ± 0.6
CCN(C)C(F)CO>>C=C(F)N(C)CC.O  11.2 ± 0.6  80.3 ± 0.6
CC[C@H](O)[C@H](C)N>>C/C=C/C(C)N.O  15.3 ± 0.5  73.2 ± 0.5
CC1=CCNC1(O)S>>CC1=CCNC1=S.O  -8.5 ± 0.6  33.5 ± 0.6
CCN(O)CS>>CC/N=C/S.O  -26.3 ± 0.4  60.4 ± 0.4
CCCC(C)C(O)O>>CCC/C(C)=C/O.O  17.4 ± 0.3  71.1 ± 0.3
C=C(F)C(N)(O)Cl>>C=C(F)C(=N)Cl.O  11.8 ± 0.5  64.6 ± 0.5
CCCC(C)C(O)O>>CCCC(C)C=O.O  10.1 ± 0.3  46.5 ± 0.3
N[C@H](O)C#C[C@](F)(Cl)Br>>N=CC#CC(F)(Cl)Br.O  11.9 ± 0.6  55.9 ± 0.7
N=C(N)CCO>>C=CC(=N)N.O  14.2 ± 0.4  71.3 ± 0.4
C=C(C)/C(=C\CO)CO>>C=C/C(=C/O)C(=C)C.O  4.9 ± 0.4  79.6 ± 0.4
CC[C@H](O)[C@H](C)N>>CC/C=C(\C)N.O  11.8 ± 0.5  75.7 ± 0.5
C=C(C)CCC(C=S)CNO>>C=C(C)CCC(C=N)C=S.O  -23.8 ± 0.8  62.5 ± 0.8
CC(O)/N=C1/CN1>>C/C=N/C1=NC1.O  12.1 ± 0.5  34.9 ± 0.5
C[C@H]1[C@H](O)O[N+]1=O>>CC(C=O)=[N+]=O.O  -2.2 ± 0.5  57.1 ± 0.5
C=NC(C)/C(=N/O)NO>>C=NC(C)C(=N)N=O.O  -6.9 ± 2.1  38.5 ± 0.7
CC/C(=C/O)NO>>C/C=C(/N)C=O.O  -34.6 ± 0.5  68.5 ± 0.6
O/N=C\S>>N=C=S.O  -32.9 ± 0.3  34.5 ± 0.3
C[C@](N)(O)[C@@H](C#N)CO>>C/C(N)=C(/C#N)CO.O  12.2 ± 0.6  58.3 ± 0.7